Calculated start, saddle point and product (electronic energies, gas phase; ±3 kJ/mol)

C/C=C/C#C/C(C)=C(\C)S → C/C=C/C=C=C(C)C(C)=S ([1,5] hydrogen shift)

22
reactant, positions in Å
C -3.00 3.27 -1.14
C -1.89 2.36 -0.70
C -2.06 1.05 -0.47
C -1.01 0.18 -0.07
C -0.12 -0.59 0.25
C 0.88 -1.52 0.65
C 0.40 -2.76 1.35
C 2.18 -1.26 0.41
C 2.68 -0.04 -0.31
S 3.51 -2.30 0.90
H -3.93 2.72 -1.26
H -3.16 4.06 -0.41
H -2.75 3.74 -2.09
H -0.91 2.79 -0.57
H -3.04 0.60 -0.60
H 0.83 -3.66 0.90
H -0.68 -2.84 1.29
H 0.68 -2.75 2.41
H 1.84 0.51 -0.74
H 3.23 0.61 0.37
H 3.36 -0.32 -1.12
H 2.82 -3.15 1.67

22
transition state, 254 kJ/mol above the reactant
C -1.20 3.65 1.51
C -0.60 2.35 1.11
C -1.30 1.30 0.65
C -0.67 0.09 0.22
C -0.74 -0.96 -0.50
C 0.10 -2.05 -0.63
C -0.16 -3.36 0.05
C 1.38 -1.52 -0.94
C 1.63 -0.64 -2.12
S 2.11 -1.16 0.56
H -2.29 3.61 1.48
H -0.89 3.93 2.52
H -0.87 4.45 0.85
H 0.48 2.25 1.18
H -2.38 1.37 0.58
H 0.79 -3.81 0.35
H -0.65 -4.03 -0.64
H -0.80 -3.23 0.92
H 0.95 -0.87 -2.94
H 1.52 0.41 -1.85
H 2.66 -0.78 -2.47
H 0.82 -0.29 0.80

22
product, -18 kJ/mol relative to the reactant
C -3.02 2.89 -0.36
C -1.91 2.29 0.43
C -1.30 1.13 0.13
C -0.21 0.58 0.92
C 0.41 -0.54 0.64
C 1.04 -1.67 0.36
C 0.57 -2.98 0.93
C 2.21 -1.63 -0.54
C 2.60 -0.29 -1.10
S 3.04 -2.99 -0.90
H -3.28 2.26 -1.21
H -3.91 3.02 0.26
H -2.74 3.88 -0.73
H -1.57 2.84 1.30
H -1.62 0.56 -0.74
H 1.37 -3.45 1.50
H 0.30 -3.67 0.13
H -0.28 -2.82 1.58
H 1.77 0.14 -1.66
H 2.83 0.40 -0.29
H 3.46 -0.40 -1.75
H 0.12 1.15 1.79

Bond lengths, start to saddle to product (Å; atoms in order): S10–H22 1.34, 1.58, 5.74; C4–H22 5.36, 1.65, 1.09


CC(=S)N(CBr)C(C)N → C/C(S)=N\CBr.CC=N

20
reactant, positions in Å
C 1.71 1.50 -1.42
C 1.47 0.35 -0.48
S 2.75 -0.36 0.29
N 0.18 -0.06 -0.31
C -0.89 0.69 -0.86
Br -1.56 2.13 0.35
C -0.13 -1.11 0.71
C -1.48 -1.74 0.47
N -0.03 -0.65 2.07
H 1.38 1.26 -2.43
H 1.17 2.39 -1.08
H 2.77 1.72 -1.44
H -0.60 1.22 -1.76
H -1.76 0.08 -1.03
H 0.65 -1.85 0.57
H -1.57 -2.59 1.14
H -2.30 -1.05 0.71
H -1.59 -2.09 -0.55
H -0.66 0.13 2.24
H 0.91 -0.35 2.27

20
transition state, 129 kJ/mol above the reactant
C 1.90 1.62 -1.64
C 1.44 0.49 -0.76
S 2.57 -0.03 0.46
N 0.28 -0.07 -0.85
C -0.65 0.45 -1.79
Br -1.84 1.78 -0.89
C -0.48 -1.47 1.46
C -1.95 -1.50 1.65
N 0.34 -0.75 2.13
H 1.85 1.34 -2.69
H 1.27 2.49 -1.49
H 2.93 1.88 -1.40
H -0.24 1.00 -2.63
H -1.35 -0.31 -2.12
H -0.04 -2.08 0.68
H -2.27 -2.52 1.88
H -2.28 -0.83 2.44
H -2.42 -1.21 0.71
H -0.06 -0.12 2.81
H 1.43 -0.52 1.53

20
product, 101 kJ/mol relative to the reactant
C 1.82 1.75 -1.75
C 1.42 0.64 -0.81
S 2.62 0.32 0.42
N 0.33 -0.01 -0.83
C -0.62 0.32 -1.84
Br -1.81 1.77 -1.23
C -0.55 -1.65 1.65
C -1.99 -1.27 1.75
N 0.39 -1.35 2.46
H 1.83 1.38 -2.78
H 1.09 2.56 -1.69
H 2.80 2.13 -1.52
H -0.21 0.68 -2.78
H -1.29 -0.52 -2.01
H -0.26 -2.23 0.77
H -2.62 -2.16 1.68
H -2.20 -0.75 2.68
H -2.24 -0.62 0.91
H 0.02 -0.79 3.23
H 1.89 -0.55 1.14

Changing bonds at start, saddle and product (Å; atoms numbered as listed): N4–C7 1.50, 2.81, 3.09; N9–H20 1.01, 1.26, 2.15; S3–H20 2.69, 1.64, 1.35